Computed reactions and their energies (gas phase, electronic energies; reactants and products apart; closed-shell steps only; from a machine-learned potential)

# C#CC(C)/C(=N/CN)PC

| product | reaction energy (kJ/mol) |
|---|---|
| C#CC(C)C(=N)PC.C=N | 81 ± 3 |
| CC1C=CP(C)/C1=N\CN | -163 ± 3 |


# C=C(N)C(C)F.N=CC1CO1

| product | reaction energy (kJ/mol) |
|---|---|
| C[C@H](F)C(=N)C[C@@H](N)[C@H]1CO1 | -94 ± 3 |
| C[C@H](F)[C@](C)(N)/N=C/[C@H]1CO1 | -88 ± 3 |


# CC(=C=C(F)F)C(=O)F

| product | reaction energy (kJ/mol) |
|---|---|
| CC(=C=O)C(F)=C(F)F | 33 ± 3 |
| CC(F)=C=C(F)F.[C-]#[O+] | 71 ± 3 |
| C=C(C#CF)C(=O)F.F | 110 ± 3 |
| CC1(C#CF)OC1(F)F | 175 ± 3 |


# O=C=C1CCC1=O

| product | reaction energy (kJ/mol) |
|---|---|
| C=C.O=C=C=C=O | 60 ± 1 |
| O=C=CCC=C=O | 32 ± 1 |
| O=C=C=CCC=O | 89 ± 1 |
| C=C1OC(=O)C1=C | 7 ± 1 |
| O=C=C1CC=C1O | 92 ± 1 |


# C/C=C(\O)CCCO

| product | reaction energy (kJ/mol) |
|---|---|
| CCC1(O)CCCO1 | -58 ± 1 |
| CCC(=O)CCCO | -43 ± 1 |
| C=CC/C(O)=C/C.O | 61 ± 1 |
| C[C@H]1OCCC[C@@H]1O | -35 ± 1 |


# CC[C@H](C)[C@H]1CSCO1

| product | reaction energy (kJ/mol) |
|---|---|
| CC[C@H](C)[C@@H](C=S)OC | 84 ± 3 |